Calculated reactions (gas phase, no zero-point energy; reactants and products apart)

C[P:4](C)(C)=[CH2:3].F[CH2:1][F:2] → C[P:4](C)(C)([F:2])[CH2:3][CH2:1]F (two become one): broken C1-F2; formed C1-C3, F2-P4; activation energy 209 ± 3 kJ/mol, ΔE = -180 ± 2 kJ/mol

C[P:3](C)(C)=[CH2:2].F[CH2:1]F → C[P:3](C)C.F[CH:1](F)[CH3:2] (exchange): broken C1-H4, C2-P3; formed C1-C2, H4-C2; activation energy 249 ± 3 kJ/mol, ΔE = -140 ± 2 kJ/mol

C=P(C)(C)[CH3:3].F[CH2:1][F:2] → C=P(C)(C)[CH2:3][CH2:1]F.[FH:2] (exchange): broken C1-F2, C3-H4; formed C1-C3, F2-H4; activation energy 387 ± 3 kJ/mol, ΔE = -22 ± 2 kJ/mol

---

CC[C@@H](C)[C@:3](OC)([O:2]C#[CH:1])[CH3:4] → C(=[CH2:1])=[O:2].CCC(C)[C:3](OC)=[CH2:4] (loss of ketene): broken O2-C3, C4-H5; formed C1-H5; activation energy 116 ± 2 kJ/mol, ΔE = -54 ± 2 kJ/mol

CC[C@@H:4](C)[C@:3](C)(OC)[O:2]C#[CH:1] → C(=[CH2:1])=[O:2].CC/[C:4](C)=[C:3](\C)OC (loss of ketene): broken O2-C3, C4-H5; formed C1-H5; activation energy 118 ± 2 kJ/mol, ΔE = -41 ± 2 kJ/mol

C#CO[C@:1](C)([C@H](C)CC)[O:2][CH3:3] → C#CO[C@H:1](C)[C@H](C)CC.[O:2]=[CH2:3] (loss of formaldehyde): broken C1-O2, C3-H4; formed C1-H4; activation energy 411 ± 9 kJ/mol, ΔE = 73 ± 2 kJ/mol